Computed reactions, easiest found (gas phase, electronic energies; products apart; machine-learned potential, ±0.6 kcal/mol)

CCC1=C(Br)CC1CC

| product | barrier (kcal/mol) | reaction energy (kcal/mol) |
|---|---|---|
| C=C(Br)/C(=C\CC)CC | 40 | -3 |
| C=C.CCC1=CCC1Br | 62 | +28 |
| CC=C=C(Br)CCCC | 102 | +9 |
| CC[C@H]1[C@@H]2CC[C@@]1(Br)C2 | 112 | -10 |